Calculated start, saddle point and product (gas phase, no zero-point energy; ±3 kJ/mol)

CC(F)(F)C(F)([SiH3])N1CCO1 → CC(F)(F)C([SiH2]F)N1CCO1

21
reactant, positions in Å
C -0.017 2.358 -0.532
C -0.270 1.478 0.658
F -1.621 1.371 0.858
F 0.227 2.065 1.776
C 0.311 0.064 0.556
F 0.105 -0.541 1.812
Si 2.208 -0.004 0.241
N -0.378 -0.607 -0.491
C -1.650 -1.311 -0.145
C -0.964 -2.605 -0.553
O 0.289 -1.902 -0.738
H -0.420 1.895 -1.426
H -0.499 3.316 -0.353
H 1.051 2.521 -0.656
H 2.462 0.102 -1.204
H 2.723 -1.257 0.801
H 2.796 1.156 0.934
H -2.474 -0.975 -0.766
H -1.908 -1.240 0.905
H -0.877 -3.368 0.217
H -1.306 -3.040 -1.489

21
transition state, 78 kJ/mol above the reactant
C -0.261 2.376 -0.758
C -0.312 1.502 0.469
F -1.620 1.275 0.808
F 0.244 2.151 1.506
C 0.400 0.184 0.226
F 0.841 -0.390 1.932
Si 2.258 -0.047 0.561
N -0.328 -0.708 -0.374
C -1.651 -1.311 -0.096
C -1.007 -2.635 -0.502
O 0.247 -1.948 -0.786
H -0.755 1.881 -1.590
H -0.766 3.311 -0.528
H 0.775 2.573 -1.020
H 2.861 0.301 -0.768
H 2.698 -1.430 0.772
H 2.798 0.989 1.449
H -2.429 -0.928 -0.747
H -1.926 -1.213 0.947
H -0.878 -3.351 0.304
H -1.399 -3.109 -1.398

21
product, -199 kJ/mol relative to the reactant
C 0.207 2.659 -0.400
C -0.251 1.466 0.394
F -1.623 1.410 0.321
F 0.037 1.666 1.711
C 0.313 0.129 -0.059
F 2.269 -0.561 1.912
Si 2.136 -0.121 0.399
N -0.466 -0.941 0.541
C -1.692 -1.367 -0.178
C -1.128 -2.775 -0.114
O 0.184 -2.221 0.147
H -0.102 2.553 -1.436
H -0.255 3.547 0.025
H 1.288 2.758 -0.350
H 0.247 0.100 -1.160
H 2.738 -1.145 -0.460
H 2.844 1.159 0.228
H -1.736 -0.969 -1.194
H -2.607 -1.142 0.360
H -1.479 -3.352 0.741
H -1.135 -3.376 -1.019

Bond lengths, start to saddle to product (Å; atoms in order): C5–F6 1.41, 1.85, 2.86; Si7–H15 1.47, 1.50, 2.46; C5–H15 2.78, 2.66, 1.10; F6–Si7 2.68, 2.00, 1.58